Calculated barriers (gas phase, electronic energies; relative to separate molecules; closed-shell steps only)

{"reactant": "CCC(C)N(Cl)OC", "reactions_kcal_mol": [{"product": "CC/C(C)=N/OC.Cl", "barrier": 32.5, "error": 0.6, "type": "loss of hydrogen chloride"}, {"product": "CCN(OC)C(C)Cl", "barrier": 57.8, "error": 0.6}]}


{"reactant": "C[C@@H](F)[C@H]1S[C@@H]1Cl", "reactions_kcal_mol": [{"product": "C[C@@H](F)[C@H](Cl)C=S", "barrier": 48.5, "error": 0.5}, {"product": "CC(F)/C(S)=C/Cl", "barrier": 55.7, "error": 2.1}, {"product": "CC(F)/C=C(\\S)Cl", "barrier": 59.8, "error": 2.1}, {"product": "C[C@@H](F)[C@@H](Cl)C=S", "barrier": 65.2, "error": 0.5}, {"product": "C/C(F)=C/C(S)Cl", "barrier": 69.0, "error": 0.5}, {"product": "C/C=C1\\SC1Cl.F", "barrier": 70.9, "error": 0.5, "type": "loss of hydrogen fluoride"}]}


{"reactant": "C#CCSN=C.C=C1NOC1=S", "reactions_kcal_mol": [{"product": "C#CCSN1CSC2=C(C1)NO2", "barrier": 18.5, "error": 0.8, "type": "[4+2] cycloaddition"}, {"product": "C=NSCC1=CCC2=C(ON2)S1", "barrier": 21.9, "error": 0.8, "type": "[4+2] cycloaddition"}, {"product": "C=NSC=C=CC1(S)ONC1=C", "barrier": 30.5, "error": 0.9, "type": "addition"}]}


{"reactant": "C/C(=N/O)C(C#N)SS", "reactions_kcal_mol": [{"product": "C/C(=C/C#N)N=O.SS", "barrier": 56.9, "error": 0.6}, {"product": "C#N.C/C(=C\\SS)N=O", "barrier": 63.5, "error": 0.6, "type": "loss of hydrogen cyanide"}, {"product": "C/C(=N/O)C(=S)C#N.S", "barrier": 65.8, "error": 0.6, "type": "loss of hydrogen sulfide"}]}


{"reactant": "CC/C(NSC)=C(/C)[SiH3]", "reactions_kcal_mol": [{"product": "C=S.CCC(=N)C(C)[SiH3]", "barrier": 42.0, "error": 0.6}, {"product": "C=C([SiH3])C(=N)CC.CS", "barrier": 49.8, "error": 2.1, "type": "loss of methanethiol"}, {"product": "CC/C(=N\\SC)C(C)[SiH3]", "barrier": 60.4, "error": 0.6, "type": "[1,3] hydrogen shift"}, {"product": "CSNC1=C(C)[SiH2]CC1.[H][H]", "barrier": 80.2, "error": 0.6, "type": "loss of hydrogen"}, {"product": "CC=C=C(C)[SiH3].CSN", "barrier": 87.5, "error": 0.6}, {"product": "C.C=C(NSC)C(C)=[SiH2]", "barrier": 87.5, "error": 2.1, "type": "loss of methane"}, {"product": "CC.CSN=C=C(C)[SiH3]", "barrier": 108.8, "error": 0.7, "type": "loss of ethane"}]}


{"reactant": "C=C(C)OC(=S)C(O)(F)Br", "reactions_kcal_mol": [{"product": "Br.C=C(C)OC(=S)C(=O)F", "barrier": 31.6, "error": 0.7, "type": "loss of hydrogen bromide"}, {"product": "C=C(C)OC(=S)C(=O)Br.F", "barrier": 47.9, "error": 0.7, "type": "loss of hydrogen fluoride"}, {"product": "C#CC.O=C(S)C(O)(F)Br", "barrier": 51.0, "error": 0.7}, {"product": "C=C=C.O=C(S)C(O)(F)Br", "barrier": 52.1, "error": 0.7}]}


{"reactant": "NN1C[C@@H]2C[C@@H]2C1=O", "reactions_kcal_mol": [{"product": "C=C1CC(=O)N(N)C1", "barrier": 66.2, "error": 0.6}, {"product": "[NH3+]N1[CH-][C@@H]2C[C@@H]2C1=O", "barrier": 73.6, "error": 0.6, "type": "[1,3] hydrogen shift"}, {"product": "[O-]C1=CC2C[NH2+]N1C2", "barrier": 76.3, "error": 2.1, "type": "[1,4] shift of a group"}, {"product": "CC1C=CN(N)C1=O", "barrier": 84.7, "error": 0.6}, {"product": "N/N=C/[C@@H]1C[C@@H]1C=O", "barrier": 97.2, "error": 0.6}, {"product": "NN1CCC=CC1=O", "barrier": 99.8, "error": 0.6}, {"product": "NNCC1CC1=C=O", "barrier": 104.3, "error": 0.6}]}


{"reactant": "C=C(CC)C(O)(C#N)OC", "reactions_kcal_mol": [{"product": "C=C(CC)C(=O)C#N.CO", "barrier": 44.5, "error": 0.7, "type": "loss of methanol"}, {"product": "CCC(C)(C#N)C(=O)OC", "barrier": 63.5, "error": 0.7}, {"product": "CC[C@@]1(C)O[C@]1(C#N)OC", "barrier": 64.6, "error": 0.7}, {"product": "CC[C@@]1(C)CO[C@@]1(O)C#N", "barrier": 69.2, "error": 2.1}, {"product": "C=C(CC)C1(O)[C]NCO1", "barrier": 82.3, "error": 0.7}, {"product": "C=CCC.COC(=O)C#N", "barrier": 83.1, "error": 0.7}, {"product": "C=C(CC)C(=O)O.CC#N", "barrier": 88.9, "error": 0.7}]}


{"reactant": "C=C1CC1CN(S)CC", "reactions_kcal_mol": [{"product": "CC[N+]1([S-])CC2CC21C", "barrier": 31.0, "error": 0.6}, {"product": "C=C1CC1C/N=C\\C.S", "barrier": 65.6, "error": 2.1, "type": "loss of hydrogen sulfide"}, {"product": "C=CC(=C)CN(S)CC", "barrier": 78.4, "error": 0.6}]}


{"reactant": "CC1CCC(N)=NO1", "reactions_kcal_mol": [{"product": "CC1CCC(=N)NO1", "barrier": 49.6, "error": 0.6, "type": "[1,3] hydrogen shift"}, {"product": "CC(=O)CCC(=N)N", "barrier": 54.7, "error": 2.1}, {"product": "C=CCC/C(N)=N\\O", "barrier": 65.9, "error": 0.6}, {"product": "C=C(N)N=O.C=CC", "barrier": 66.0, "error": 0.6, "type": "retro-[4+2] cycloaddition"}, {"product": "C/C=C/CC(N)N=O", "barrier": 85.1, "error": 0.6}, {"product": "CCC(C)ON=C=N", "barrier": 105.4, "error": 0.6}]}


{"reactant": "CC1=CO[C@@H](C)[Si@@H]1C", "reactions_kcal_mol": [{"product": "C[C@H]1[Si@H](C)[C@]1(C)C=O", "barrier": 56.1, "error": 2.1, "type": "[1,3] shift of a group"}, {"product": "C=C[SiH](C)/C(C)=C\\O", "barrier": 60.9, "error": 0.6}, {"product": "C=C[Si@H](C)[C@H](C)C=O", "barrier": 64.3, "error": 0.6}, {"product": "CC/[Si](C)=C(/C)C=O", "barrier": 70.7, "error": 0.6}, {"product": "CC#C[Si@@H](C)[C@H](C)O", "barrier": 81.1, "error": 0.6}]}


{"reactant": "CC(=C=CCl)C(C)P", "reactions_kcal_mol": [{"product": "C[C@@H]1P[C@]1(C)/C=C/Cl", "barrier": 33.0, "error": 0.6}, {"product": "C[C@@H]1P[C@@]1(C)/C=C/Cl", "barrier": 33.4, "error": 2.1}, {"product": "C#C/C(C)=C(/C)P.Cl", "barrier": 51.3, "error": 0.6, "type": "loss of hydrogen chloride"}, {"product": "C#CC(=C)C(C)P.Cl", "barrier": 52.5, "error": 0.6, "type": "loss of hydrogen chloride"}, {"product": "C=CP.CC#CCCl", "barrier": 59.5, "error": 0.6}]}